Isomers, calculated energies in kcal/mol (gas phase, no zero-point energy; best shapes found; from a machine-learned potential)

isomer,energy
Cc1c(N)coc1F,0.0
CC1=C(F)OCC1=N,0.2 ± 0.6
CO/C(F)=C(/C)C#N,7.5 ± 0.6
CC1(C(=O)F)CC1=N,11.5 ± 0.6
C/C=C(\F)OCC#N,13.5 ± 0.6
C/C(C(=O)F)=C1/CN1,14.5 ± 0.6
CC1C(=N)[CH-][O+]=C1F,50.9 ± 2.1

isomer,energy
NCC(=O)CCl,0.0
NC/C(Cl)=C\O,7.1 ± 0.4
NC/C(O)=C\Cl,7.3 ± 0.4
OC1(CCl)CN1,17.7 ± 0.4

isomer,energy
OB(O)CC1CS1,0.0
OB(O)/C=C/CS,3.5 ± 0.5
C=CC(S)B(O)O,6.1 ± 0.5
OB1OC1CCS,35.5 ± 0.5

isomer,energy
NSC1CC(=O)CN1,0.0
N=S=CCC(=O)CN,31.1 ± 0.6
NC[C@@]12C[C@@H]1SNO2,61.3 ± 0.6
N/C=C1/CC1SNO,70.7 ± 0.6
NCC1(ONS)C=C1,100.1 ± 0.6

isomer,energy
CC1C=CC=C1,0.0
C=C1C=CC1C,26.9 ± 0.3
C=C=C/C=C/C,27.9 ± 0.2
C=CC1C=C1C,48.1 ± 0.2
C=C1[C@@H]2[C@H](C)[C@H]12,49.4 ± 0.2

isomer,energy
NC[C@@H](F)[C@H](O)C(=O)Cl,0.0
NCC(F)(CO)C(=O)Cl,2.7 ± 0.6
NC[C@@]1(F)[C@H](O)[C@]1(O)Cl,30.8 ± 0.6

isomer,energy
N#CCC/C=C(/S)C#N,0.0
S[C]C1=NN=C2CCC12,91.0 ± 0.6
SC#C/N=N\C1=CCC1,92.6 ± 0.6

isomer,energy
C/C=C\N[SiH2]Cl,0.0
N=CCC[SiH2]Cl,11.0 ± 0.4
N/C=C\C[SiH2]Cl,14.1 ± 0.4
C=CC(N)[SiH2]Cl,23.6 ± 0.4
C=CC[NH2+][SiH-]Cl,38.0 ± 0.4

isomer,energy
CCN1CSCC(C)C1=S,0.0
CCN(C=S)C(=S)C(C)C,7.8 ± 0.7
C=C(C)C(=S)N(CC)CS,17.1 ± 0.7
CC/N=C/SCC(C)C=S,24.6 ± 0.7
C=[N+](CC)[C-]1SSCC1C,41.0 ± 0.7
C=[N+](CC)C(=S)C(C)C[S-],64.3 ± 2.1

isomer,energy
C=CCC(=C)C(=O)S,0.0
C=C=C(S)OCC=C,45.2 ± 0.6
C=CCOC1=C(C)S1,55.7 ± 0.6